[1,2] shift of a group, calculated reaction energy (electronic energies, gas phase; closed-shell steps only; ±0.6 kcal/mol)

(reaction energy; kcal/mol)
CP1[C@H]2CS[C@@H]1CO2 | CP12=CCOC1CS2 | 25.5
N=NOC([O-])=C=[S+]N | N=NOC(=C=O)SN | -13.6
C=CC(=O)BCCCN | C=C[BH-](C#[O+])CCCN | -10.2
COC1C[NH2+]1 | C[O+]1[CH-][NH2+]C1 | 74.3
CCC1=C2OC(CC1=C=O)S2 | CC[C@]12[C]O[C@H](CC1=C=O)S2 | -17.2
CCCC(C)(N)BO | CCC[BH-](O)C(C)=[NH2+] | 16.6
CCC1=C2OC(CC1=C=O)S2 | CCC1=C(C#[O+])C[C@H]2O[C@@]12[S-] | -13.1
NOC(O)(F)CO | [O-][NH2+]C(O)(F)CO | 15.2
CCCOC(C)(CC)ON | CCCOC(C)(CC)[NH2+][O-] | 18.6